Lowest calculated barriers found (gas phase, no zero-point energy)

CP(C)(=O)c1cccc(C2CO2)c1

| product | barrier (kcal/mol) | reaction energy (kcal/mol) |
|---|---|---|
| CP(C)(=O)c1cccc(CC=O)c1 | 54 ± 2 | -21 ± 1 |
| CC(=O)c1cccc(P(C)(C)=O)c1 | 66 ± 2 | -30 ± 1 |